Computed reactant, transition state and product (electronic energies, gas phase; ±0.03 eV)

C#CC(=N)/C(=C\CS)N=C → C=NC1=CCSC=C=C1N

Reactant (Å):
C 2.8 0.6 -1.4
C 1.6 0.6 -1.3
C 0.1 0.6 -1.4
N -0.4 1.0 -2.5
C -0.7 0.3 -0.2
C -0.3 -0.4 0.9
C 1.1 -1.0 1.2
S 1.4 -2.6 0.5
N -2.0 0.6 -0.3
C -2.6 1.2 0.6
H 3.8 0.7 -1.4
H -1.4 0.9 -2.4
H -1.0 -0.7 1.6
H 1.9 -0.4 0.8
H 1.2 -1.1 2.3
H 0.3 -3.2 1.1
H -3.7 1.4 0.6
H -2.1 1.5 1.6

Transition state (Å), 1.89 eV above it:
C 2.2 -0.3 -1.0
C 1.2 0.5 -1.5
C -0.1 0.1 -1.3
N -0.6 -0.9 -2.0
C -0.7 0.5 -0.1
C -0.3 -0.1 1.1
C 0.7 -1.2 1.2
S 1.6 -1.9 -0.2
N -1.8 1.4 -0.1
C -1.8 2.4 0.6
H 3.3 -0.2 -1.0
H -1.5 -1.2 -1.8
H -0.8 0.1 2.0
H 1.5 -0.9 1.9
H 0.2 -2.1 1.7
H 0.5 -1.8 -1.2
H -2.6 3.1 0.6
H -0.9 2.7 1.3

Product (Å), at -0.44 eV:
C 2.4 -0.6 -0.9
C 1.3 -0.1 -1.4
C -0.0 -0.1 -1.3
N -0.9 -0.3 -2.3
C -0.6 0.2 0.0
C -0.1 -0.2 1.2
C 1.2 -0.9 1.5
S 2.1 -1.9 0.3
N -1.9 0.8 -0.0
C -2.2 1.8 0.7
H 3.4 -0.3 -1.0
H -1.9 -0.4 -2.0
H -0.7 0.1 2.1
H 1.9 -0.1 1.9
H 1.0 -1.5 2.4
H -0.6 -0.8 -3.1
H -3.2 2.2 0.7
H -1.4 2.3 1.3

Bond lengths, start to saddle to product (Å; atoms in order): S8–H16 1.34, 1.48, 4.47; C1–S8 4.01, 1.85, 1.79; N4–H16 5.55, 1.61, 1.01